Loss of acetylene, calculated (gas phase, electronic energies; products apart; closed-shell steps only; ±2 kJ/mol)

barrier, reaction energy in kJ/mol
- C#CC1(CC)CCN1 → C#C.CCC1=NCC1: 280, 84
- C=CC(C)(Cl)C=N → C#C.C/C(Cl)=C\N: 280, 170
- C#CC1(N)CC=C1O → C#C.N=C1CC=C1O: 309, 73
- C=C[C@H]1N=C[C@@]1(C)C(=O)F → C#C.CC1(C(=O)F)C=NC1: 310, 170
- C=C[C@](C)(C#N)[C@@H](C)O → C#C.CC(=C=N)C(C)O: 362, 267